Computed reactions, easiest found (gas phase, electronic energies; relative to separate molecules; machine-learned potential, ±0.04 eV)

reaction, barrier, reaction energy (eV)
C=C1SC12CN2.CO/C(Cl)=C/O -> CO[C@](Cl)(C=O)C[C@H]1S[C@@]12CN2 | 1.42 | -1.78
C=C1SC12CN2.CO/C(Cl)=C/O -> CO[C@](Cl)(C=O)C[C@H]1S[C@]12CN2 | 1.43 | -1.79